Reactions found by calculation (electronic energies, gas phase; products apart, ions in contact; closed-shell steps only)

F[B-](F)(F)[N+]#C[CH2:1][CH2:2][F:3]>>F[B-](F)(F)[N+]#C[CH:1]=[CH2:2].[FH:3]
broken C1–H4, C2–F3; formed F3–H4
barrier 256 ± 3 kJ/mol, ΔE = +48 ± 3 kJ/mol

F[CH2:3][CH2:1][C:2]#[N+][B-:4](F)(F)[F:5]>>F[B:4](F)[N+]#[C-:2].F[CH:3]([CH3:1])[F:5]
broken C1–C2, C3–H6, B4–F5; formed C1–H6, C3–F5
barrier 376 ± 3 kJ/mol, ΔE = +173 ± 3 kJ/mol

FC[CH2:1]C#[N+:2][B-](F)(F)F>>FC[CH:1]=C=[NH+:2][B-](F)(F)F
broken C1–H3; formed N2–H3
barrier 392 ± 3 kJ/mol, ΔE = +89 ± 3 kJ/mol

F[B-:5](F)(F)[N+:2]#C[CH2:1][CH2:3][F:4]>>C([CH:1]([CH3:3])[F:4])#[N:2].F[B:5](F)F
broken C1–H6, N2–B5, C3–F4; formed C1–F4, C3–H6
barrier 424 ± 3 kJ/mol, ΔE = +34 ± 3 kJ/mol

* * *

CN=[C:1]=C(OC)[CH2:2][NH2:3]>>C/N=[C:1](/C(OC)=[CH2:2])[NH2:3]
broken C2–N3; formed C1–N3
barrier 221 ± 2 kJ/mol, ΔE = -101 ± 2 kJ/mol

CO[C:2](=C=[N:1]C)[CH2:3][NH2:4]>>CO[C:2]#C[NH:1]C.[CH2:3]=[NH:4]
broken C2–C3, N4–H5; formed N1–H5
barrier 236 ± 2 kJ/mol, ΔE = +183 ± 2 kJ/mol

C[N:1]=C=[C:2](CN)[O:3][CH3:4]>>C[NH:1]C#[C:2]CN.[O:3]=[CH2:4]
broken C2–O3, C4–H5; formed N1–H5
barrier 242 ± 2 kJ/mol, ΔE = +89 ± 2 kJ/mol

COC(C[NH2:3])=[C:2]=[N:1]C>>COC1=[C:2]([NH:1]C)[NH:3]C1
broken N3–H4; formed N1–H4, C2–N3
barrier 306 ± 2 kJ/mol, ΔE = +19 ± 2 kJ/mol

* * *

c1cc[cH:2]c(CC[O+]=[CH2:1])c1>>C1=C[CH:2]2C(=C[CH+]1)CCO[CH2:1]2
formed C1–C2
barrier 4 ± 2 kJ/mol, ΔE = -48 ± 2 kJ/mol

C=[O+:2][CH2:1]C[c:3]1ccccc1>>C1=C[C:3]2(C=C[CH+]1)C[CH2:1]2.C=[O:2]
broken C1–O2; formed C1–C3
barrier 50 ± 2 kJ/mol, ΔE = +31 ± 2 kJ/mol

c1ccc([CH2:2]C[O+]=[CH2:1])cc1>>c1ccc([CH+:2]CO[CH3:1])cc1
broken C2–H3; formed C1–H3
barrier 109 ± 2 kJ/mol, ΔE = -10 ± 2 kJ/mol

* * *

CC12COC(=[C:3]1Cl)[N:1](C)[CH2:2]2>>C[C@]12CO/C(=[N:1]\C)[C@@:3]1(Cl)[CH2:2]2
broken N1–C2; formed C2–C3
barrier 94 ± 9 kJ/mol, ΔE = -337 ± 9 kJ/mol

CN1CC2(C)[CH2:1]OC1=[C:2]2Cl>>CN1C[C@@]2(C)[CH:1]=[O+][C-]1[C@H:2]2Cl
broken C1–H3; formed C2–H3
barrier 143 ± 9 kJ/mol, ΔE = -28 ± 9 kJ/mol

CN1C2=[C:2](Cl)C(C)(CO2)[CH2:1]1>>C[N+]1=C2OC[C@](C)([CH-:1]1)[C@H:2]2Cl
broken C1–H3; formed C2–H3
barrier 160 ± 9 kJ/mol, ΔE = -117 ± 9 kJ/mol

CC12COC(=[C:3]1Cl)[N:2]([CH3:1])C2>>C[C@@]12COC(=[N:2]C1)[C@@:3]2(Cl)[CH3:1]
broken C1–N2; formed C1–C3
barrier 233 ± 9 kJ/mol, ΔE = -56 ± 9 kJ/mol